Lowest calculated barriers found (electronic energies, gas phase; relative to separate molecules; closed-shell steps only; from a machine-learned potential, ±0.3 kcal/mol)

{"reactant": "C1CS1.NO", "reactions_kcal_mol": [{"product": "NOCCS", "reaction_energy": -14.5, "barrier": 46.3}]}